[1,6] hydrogen shift, calculated (electronic energies, gas phase; closed-shell steps only; machine-learned potential)

barrier in kcal/mol
C=CP1COCC(C)=N1 → C=C1COCP(=CC)=N1: 62.0 ± 0.6
OCCN1C=CC=CC1 → [O-]CC[N+]1=CCC=CC1: 58.3 ± 0.7
C/C(O)=C/SC(=S)CCF → C/C([O-])=C/[S+]=C(\S)CCF: 26.3 ± 0.7
CC(=O)CN1C=CC=CC1 → C=C([O-])C[N+]1=CC=CCC1: 52.2 ± 2.1